Loss of methanol, calculated barrier and reaction energy (electronic energies, gas phase; products apart; closed-shell steps only; from a machine-learned potential)

barrier, reaction energy in kcal/mol
COC/C=C1\CC(N)O1 → C=CC1=CC(N)O1.CO: 61.2 ± 0.6, 19.8 ± 0.6
CCC([SiH3])/C(Cl)=C(\C)OC → C=C=C(Cl)C([SiH3])CC.CO: 78.4 ± 0.7, 30.8 ± 0.7
C=C=C(CC(S)OC)OC=N → C=C=C(CC=S)OC=N.CO: 38.3 ± 0.8, 17.9 ± 0.8
COC(C)(N)C1=CC1 → C=C(N)C1=CC1.CO: 56.5 ± 0.6, 14.5 ± 0.6
CON1CC1 → C1=NC1.CO: 65.9 ± 0.4, -5.1 ± 0.4
CCC#CCC(C)OC → C=CCC#CCC.CO: 71.3 ± 0.4, 19.7 ± 0.4